Lowest calculated barriers found (gas phase, electronic energies; products apart; from a machine-learned potential)

# N=C(N)OC1=NCOC1

| product | barrier (kcal/mol) | reaction energy (kcal/mol) | kind |
|---|---|---|---|
| N#CN.O=C1COCN1 | 25.4 ± 0.7 | 5.8 ± 0.6 |  |
| N=C=N.O=C1COCN1 | 27.1 ± 0.6 | 9.3 ± 0.6 |  |
| C=NC(C=O)OC(=N)N | 68.9 ± 0.7 | 11.2 ± 0.6 |  |

# C[C@@H]1C[C@H]1[C@@H](C)P(O)O

| product | barrier (kcal/mol) | reaction energy (kcal/mol) | kind |
|---|---|---|---|
| C[C@@H]1C[C@H]1[C@@H](C)P=O.O | 43.2 ± 0.6 | 37.1 ± 0.6 | loss of water |
| C/C=C/CC(C)P(O)O | 72.4 ± 2.1 | -4.4 ± 0.6 |  |
| CC/C=C/C(C)P(O)O | 74.1 ± 2.1 | -5.3 ± 0.6 |  |
| CC(C1CCC1)P(O)O | 98.7 ± 2.1 | 0.9 ± 0.6 |  |

# O[C@@]1(C=C=CP)ON[C@H](F)O1

| product | barrier (kcal/mol) | reaction energy (kcal/mol) | kind |
|---|---|---|---|
| O=C(C=C=CP)ONC(O)F | 32.3 ± 0.8 | -8.1 ± 0.8 |  |
| F.OC1(C=C=CP)OC=NO1 | 38.8 ± 0.8 | 5.2 ± 0.8 | loss of hydrogen fluoride |
| C#CCP.O=C1ONC(F)O1 | 46.7 ± 0.8 | 5.2 ± 0.8 |  |
| OC(=C=C=CP)ONC(O)F | 53.5 ± 0.8 | 27.9 ± 0.8 |  |
| ONC(F)O/C(O)=C\C#CP | 65.2 ± 0.8 | 13.6 ± 0.8 |  |
| C=C=CP.O=C1ONC(F)O1 | 72.6 ± 0.8 | 3.2 ± 0.8 |  |